Calculated reactions and barriers (electronic energies, gas phase; reactants and products apart; closed-shell steps only)

reactant: N#CCCO/C=[CH:1]/[N+](=O)[O-:2]
product: N#CCCOC=[C:1]=[N+]([O-])[OH:2]
bonds: broken C1–H3; formed O2–H3
barrier: 59 ± 1 kcal/mol
reaction energy: 39 ± 1 kcal/mol

reactant: N#CCCO/C=[CH:1]/[N+:2]([O-])=[O:3]
product: N#CCCO/C=[CH:1]/[O:3][N:2]=O
bonds: broken C1–N2; formed C1–O3
barrier: 68 ± 1 kcal/mol
reaction energy: 5 ± 1 kcal/mol

reactant: N#CCCO/[CH:2]=[CH:1]/[N+:3](=O)[O-:4]
product: N#CCCO[C:2]#[CH:1].O=[N:3][OH:4]
bonds: broken C1–N3, C2–H5; formed O4–H5
barrier: 73 ± 1 kcal/mol
reaction energy: 40 ± 1 kcal/mol

reactant: N#CC[CH2:2]O/[CH:1]=C/[N+](=O)[O-:3]
product: N#CC[C@@H:2]1O[C@@H:1]1/C=[N+](/[O-])[OH:3]
bonds: broken C2–H4; formed C1–C2, O3–H4
barrier: 74 ± 1 kcal/mol
reaction energy: 18 ± 1 kcal/mol

reactant: N#CC[CH2:2]O/[CH:1]=C/[N+](=O)[O-:3]
product: N#CC[C@@H:2]1O[C@@H:1]1/C=[N+](\[O-])[OH:3]
bonds: broken C2–H4; formed C1–C2, O3–H4
barrier: 97 ± 1 kcal/mol
reaction energy: 16 ± 1 kcal/mol


reactant: Fc1ccc([CH2:3][O:2]C=[CH2:1])[cH:4]c1
product: FC1=C[CH:4]([CH2:1]C=[O:2])C(=[CH2:3])C=C1
bonds: broken O2–C3; formed C1–C4
barrier: 45 ± 1 kcal/mol
reaction energy: 12 ± 1 kcal/mol

reactant: Fc1c[cH:4]c(CO[CH:2]=[CH2:1])c[cH:3]1
product: FC1=C[C@H:4]2C3=C[C@@H:3]1[CH2:1][C@@H:2]2OC3
bonds: formed C1–C3, C2–C4
barrier: 60 ± 1 kcal/mol
reaction energy: 33 ± 1 kcal/mol

reactant: C=[CH:1][O:2][CH2:3]c1ccc(F)c[cH:4]1
product: C=[C:1]=[O:2].FC1=C[CH2:4]C(=[CH2:3])C=C1
bonds: broken C1–H5, O2–C3; formed C4–H5
barrier: 65 ± 1 kcal/mol
reaction energy: 35 ± 1 kcal/mol

reactant: Fc1ccc(C[O:3][CH:2]=[CH2:1])cc1
product: Fc1ccc(C[OH:3])cc1.[CH:1]#[CH:2]
bonds: broken C1–H4, C2–O3; formed O3–H4
barrier: 83 ± 1 kcal/mol
reaction energy: 34 ± 1 kcal/mol

reactant: C=COCc1c[cH:1]c(F)[cH:2]c1
product: C=COCC1=C[CH2:1]C(F)=[C:2]=C1
bonds: broken C2–H3; formed C1–H3
barrier: 110 ± 1 kcal/mol
reaction energy: 75 ± 1 kcal/mol


reactant: O=[C:2]([CH2:1]Br)[O:3]P(O)(O)=[O:4]
product: O=[C:2]=[CH:1]Br.OP(O)(=[O:3])[OH:4]
bonds: broken C1–H5, C2–O3; formed O4–H5
barrier: 42 ± 1 kcal/mol
reaction energy: 35 ± 1 kcal/mol


reactant: C1=C[CH:4]=[CH:3]C1.CC(=O)OP(O)(=[O:1])[OH:2]
product: CC(=O)OP(O)([O:1][CH:4]1C=CC[CH2:3]1)=[O:2]
bonds: broken O2–H5; formed O1–C4, H5–C3
barrier: 21 ± 1 kcal/mol
reaction energy: -11 ± 1 kcal/mol

reactant: C1=[CH:3]C[CH:4]=C1.CC(=O)O[P:1](O)(O)=[O:2]
product: CC(=O)O[P:1]1(O)(O)[O:2][CH:3]2C=C[CH:4]1C2
bonds: formed P1–C4, O2–C3
barrier: 42 ± 1 kcal/mol
reaction energy: 21 ± 1 kcal/mol


reactant: S=[C:4]1[O:3][CH2:2]C(=[S:1])[O:5]1
product: C1(=[O:5])[S:1][CH2:2]1.S=[C:4]=[O:3]
bonds: broken C2–O3, C4–O5; formed S1–C2
barrier: 36 ± 1 kcal/mol
reaction energy: -4 ± 1 kcal/mol

reactant: S=[C:1]1COC(=[S:2])[O:3]1
product: S=[C:1]1COC(=[O:3])[S:2]1
bonds: broken C1–O3; formed C1–S2
barrier: 64 ± 1 kcal/mol
reaction energy: -17 ± 1 kcal/mol

reactant: S=C1OC(=[S:1])[CH2:2]O1
product: S=c1oc([SH:1])[cH:2]o1
bonds: broken C2–H3; formed S1–H3
barrier: 66 ± 1 kcal/mol
reaction energy: 8 ± 1 kcal/mol


reactant: O=C(O)[CH2:2]O/[CH:1]=C/c1cccs1
product: [O-]/C(O)=[CH:2]\O[CH2:1]/C=C1\C=CC=[S+]1
bonds: broken C2–H3; formed C1–H3
barrier: 67 ± 1 kcal/mol
reaction energy: 46 ± 2 kcal/mol

reactant: O=[C:2]([CH2:1]O/C=C/c1cccs1)[OH:3]
product: C(=C\c1cccs1)/O[CH3:1].O=[C:2]=[O:3]
bonds: broken C1–C2, O3–H4; formed C1–H4
barrier: 79 ± 1 kcal/mol
reaction energy: -7 ± 1 kcal/mol

reactant: O=[C:2]([CH2:1]O/C=C/c1cccs1)[OH:3]
product: O=[C:2]=[CH:1]O/C=C/c1cccs1.[OH2:3]
bonds: broken C1–H4, C2–O3; formed O3–H4
barrier: 80 ± 1 kcal/mol
reaction energy: 45 ± 1 kcal/mol

reactant: O=C(O)[CH2:2]O/[CH:1]=C/c1scc[cH:3]1
product: O=C(O)[C@H:2]1O[C@@H:1]1/C=C1\SC=C[CH2:3]1
bonds: broken C2–H4; formed C1–C2, C3–H4
barrier: 95 ± 1 kcal/mol
reaction energy: 22 ± 1 kcal/mol


reactant: NC[CH:3](C1=[CH:4]OC1)[N:2]=C=[CH2:1]
product: NC/[CH:3]=C1\CO[CH:4]1[CH2:1]C#[N:2]
bonds: broken N2–C3; formed C1–C4
barrier: 18 ± 1 kcal/mol
reaction energy: -33 ± 1 kcal/mol

reactant: C=C=NC(CN)C1=C[O:1][CH2:2]1
product: C=C=NC(CN)C(C=[O:1])=[CH2:2]
bonds: broken O1–C2
barrier: 30 ± 1 kcal/mol
reaction energy: -28 ± 1 kcal/mol

reactant: C=C=N[CH:1](C1=[CH:4]OC1)[CH2:2][NH2:3]
product: C=C=N[CH:1]=C1CO[CH2:4]1.[CH2:2]=[NH:3]
bonds: broken C1–C2, N3–H5; formed C4–H5
barrier: 54 ± 1 kcal/mol
reaction energy: 22 ± 1 kcal/mol


reactant: C#CC[O:1][C:2](C)(N)[OH:3]
product: C#CC[OH:1].C[C:2](N)=[O:3]
bonds: broken O1–C2, O3–H4; formed O1–H4
barrier: 34 ± 1 kcal/mol
reaction energy: -2 ± 1 kcal/mol

reactant: C#CCO[C:1](C)([NH2:2])[OH:3]
product: C#CCO[C:1](C)=[O:3].[NH3:2]
bonds: broken C1–N2, O3–H4; formed N2–H4
barrier: 38 ± 1 kcal/mol
reaction energy: -4 ± 1 kcal/mol

reactant: C#CC[O:1][C:2](C)(O)[NH2:3]
product: C#CC[OH:1].C[C:2](O)=[NH:3]
bonds: broken O1–C2, N3–H4; formed O1–H4
barrier: 48 ± 1 kcal/mol
reaction energy: 9 ± 1 kcal/mol

reactant: C#CCO[C:1](C)([NH2:2])[OH:3]
product: C#CCO[C:1](C)=[NH:2].[OH2:3]
bonds: broken C1–O3, N2–H4; formed O3–H4
barrier: 49 ± 1 kcal/mol
reaction energy: 7 ± 1 kcal/mol

reactant: C[C:4](N)([O:3][CH2:2]C#[CH:1])[OH:5]
product: C(=[CH:1][OH:5])=[CH2:2].C[C:4](N)=[O:3]
bonds: broken C2–O3, C4–O5; formed C1–O5
barrier: 52 ± 1 kcal/mol
reaction energy: -5 ± 1 kcal/mol

reactant: CC(N)(OC[C:2]#[CH:1])[OH:3]
product: CC1(N)OC[C:2](=[CH2:1])[O:3]1
bonds: broken O3–H4; formed C1–H4, C2–O3
barrier: 59 ± 1 kcal/mol
reaction energy: -30 ± 1 kcal/mol